Isomers by computed energy, kcal/mol (gas phase, electronic energies; best shapes found; machine-learned potential, ±0.6 kcal/mol)

Cl/C(Br)=C/C1=NCC1  0.0
C=NC(=C)/C=C(/Cl)Br  1.7
C=NC1=CC(Cl)(Br)C1  2.8
C#[N+][C-](C)/C=C(/Cl)Br  25.2

C/C=C/CCC(Cl)SS  0.0
CC[C@H]1CC[C@]1(Cl)SS  0.6
CCC(CC)C(Cl)=S=S  3.5

FC1CCSC(Br)=N1  0.0
FC1(SBr)CCC=N1  3.2
FC1(Br)N=CCCS1  8.9
FC(=S)/N=C\CCBr  15.1
F/C(Br)=N/C=C\CS  19.8
F/C(Br)=N\C=C/CS  22.1
F/C(Br)=N\CCC=S  25.0
FC(Br)/N=C\CC=S  28.8

CC/N=C/NCC(C)=N  0.0
CCN(C=N)C1(C)CN1  18.5
CCN(C=N)C1(C)[CH-][NH2+]1  66.6
CC[NH+](C=N)C1(C)[CH-]N1  98.3

C/C(O)=C1/OPO/C1=C(\C)Cl  0.0
C/C(Cl)=C1\OPC(C)(O)C1=O  3.1
CC(=O)C(=O)/C(OP)=C(/C)Cl  19.9
C=C(Cl)/C(OP)=C(/O)C(C)=O  22.9

N=CC(Cl)=C=CON  0.0
N/C=C(/Cl)C#CON  9.2
N=CC(Cl)=C=[C-]O[NH3+]  57.3